Calculated reactions, lowest barriers found (gas phase, no zero-point energy; relative to separate molecules; products apart, ions in contact; machine-learned potential)

From O=C(CCl)CCC(=O)C(=O)O
- O=C(CCl)CCC1(O)OC1=O: barrier 37.6 ± 0.8 kcal/mol, energy change 28.8 ± 0.8 kcal/mol
- O=C(O)C1(O)CC=C(CCl)O1: barrier 49.1 ± 0.8 kcal/mol, energy change 5.5 ± 0.8 kcal/mol
- O=C(O)CCC(=O)CCl.[C-]#[O+]: barrier 61.6 ± 0.8 kcal/mol, energy change 0.8 ± 0.8 kcal/mol  (loss of carbon monoxide)
- O=C(O)C(=O)CC/C(O)=C\Cl: barrier 69.2 ± 0.8 kcal/mol, energy change 14.6 ± 0.8 kcal/mol  ([1,3] hydrogen shift)
- O=C(CCl)C/C=C(\O)C(=O)O: barrier 78.0 ± 0.8 kcal/mol, energy change 4.8 ± 0.8 kcal/mol  ([1,3] hydrogen shift)
- O=C=O.O=CCCC(=O)CCl: barrier 81.8 ± 0.8 kcal/mol, energy change -5.1 ± 0.8 kcal/mol  (loss of carbon dioxide)
From CB(N)O.CN(N)C=C=S
- CB(N)O/C(S)=C\N(C)N: barrier 29.3 ± 0.7 kcal/mol, energy change -16.8 ± 0.7 kcal/mol  (addition)
From C/C=C(\[SiH2]C)C(C)(CO)SO
- CCC1([SiH2]C)S(=O)C1(C)CO: barrier 26.1 ± 0.8 kcal/mol, energy change 0.9 ± 0.8 kcal/mol
- C=O.CC/C([SiH2]C)=C(/C)SO: barrier 49.2 ± 0.8 kcal/mol, energy change 18.9 ± 0.8 kcal/mol  (loss of formaldehyde)
- C[SiH2][C@@H]1[C@@H](C)OC[C@]1(C)SO: barrier 62.2 ± 0.8 kcal/mol, energy change -9.9 ± 0.8 kcal/mol
- C/C=C(\[Si@@H](C)O)[C@](C)(S)CO: barrier 64.0 ± 2.1 kcal/mol, energy change -50.5 ± 0.8 kcal/mol
From C#CCN.O=[O+][O-]
- NCC1=COOO1: barrier 6.9 ± 0.5 kcal/mol, energy change -64.0 ± 0.5 kcal/mol  ([3+2] cycloaddition)
- C#CC=[NH2+].[O-]OO: barrier 18.7 ± 2.1 kcal/mol, energy change -0.6 ± 2.1 kcal/mol  (hydrogen transfer between molecules)
- C#CCNOOO: barrier 21.6 ± 2.1 kcal/mol, energy change -17.7 ± 0.6 kcal/mol  (addition)
From C/C(=C/O)C(=C=C=S)ON
- C/C(C=O)=C(/C=C=S)ON: barrier 7.6 ± 0.7 kcal/mol, energy change -3.6 ± 0.7 kcal/mol  ([1,5] hydrogen shift)
From CC(=O)NC(=O)CCC(=O)CCl
- C/C(O)=N\C(=O)CCC(=O)CCl: barrier 44.2 ± 0.8 kcal/mol, energy change 10.9 ± 0.8 kcal/mol  ([1,3] hydrogen shift)
- CC(=O)/N=C(/O)CCC(=O)CCl: barrier 44.5 ± 0.8 kcal/mol, energy change 13.2 ± 0.8 kcal/mol  ([1,3] hydrogen shift)
- CC(=O)NC1(O)CC=C(CCl)O1: barrier 45.3 ± 0.8 kcal/mol, energy change 11.9 ± 0.8 kcal/mol
- CC(=O)NC(=O)CC/C(O)=C\Cl: barrier 72.2 ± 0.8 kcal/mol, energy change 12.5 ± 0.8 kcal/mol  ([1,3] hydrogen shift)
- C=C=O.NC(=O)CCC(=O)CCl: barrier 82.6 ± 0.8 kcal/mol, energy change 33.9 ± 0.8 kcal/mol  (loss of ketene)
- C.O=C=NC(=O)CCC(=O)CCl: barrier 86.6 ± 0.8 kcal/mol, energy change 16.5 ± 0.8 kcal/mol  (loss of methane)
- CC(=O)N=C=O.CCC(=O)CCl: barrier 87.9 ± 0.8 kcal/mol, energy change 20.1 ± 0.8 kcal/mol
From CSC(=O)CCC(N)=O
- CSC(=O)CCC(=N)O: barrier 46.5 ± 0.6 kcal/mol, energy change 12.4 ± 0.6 kcal/mol  ([1,3] hydrogen shift)
- CSC1(O)CC=C(N)O1: barrier 55.7 ± 0.6 kcal/mol, energy change 30.4 ± 0.6 kcal/mol
- CSC1(O)CCC(=N)O1: barrier 56.4 ± 0.6 kcal/mol, energy change 20.1 ± 0.6 kcal/mol
- CSC1(O)CCC(=O)N1: barrier 58.1 ± 0.6 kcal/mol, energy change 5.9 ± 0.6 kcal/mol
- CS/C(O)=C\CC(N)=O: barrier 72.0 ± 0.6 kcal/mol, energy change 21.4 ± 0.6 kcal/mol  ([1,3] hydrogen shift)
- CSC(=O)CC=C=O.N: barrier 77.4 ± 0.6 kcal/mol, energy change 40.0 ± 0.6 kcal/mol  (loss of ammonia)
- CCC(=O)SC.N=C=O: barrier 86.6 ± 0.6 kcal/mol, energy change 16.9 ± 0.6 kcal/mol  (loss of isocyanic acid)
From C#C[SiH3].CNC
- C[NH+](C)/C=[C-]/[SiH3]: barrier 25.0 ± 0.4 kcal/mol, energy change 23.0 ± 0.4 kcal/mol  (addition)
From CC1=NC(C)(CCS)N1O
- C/C(CCS)=N/C(C)=N/O: barrier 18.1 ± 0.7 kcal/mol, energy change -13.1 ± 0.7 kcal/mol  (ring opening)
- C/C(CCS)=N\C(C)=N\O: barrier 20.6 ± 0.7 kcal/mol, energy change -12.4 ± 0.7 kcal/mol  (ring opening)
- C[C@@]12CCS[C@@](C)(N1)N2O: barrier 31.7 ± 0.7 kcal/mol, energy change -8.1 ± 0.7 kcal/mol
- C/C(CCS)=N/O.CC#N: barrier 59.7 ± 0.7 kcal/mol, energy change -10.3 ± 0.7 kcal/mol  (retro-[2+2] cycloaddition)
- C/C=N/C(C)(CCS)N=O: barrier 61.9 ± 2.1 kcal/mol, energy change 8.9 ± 0.7 kcal/mol
From C#CO.C=COC
- COC(C)C=C=O: barrier 11.6 ± 0.3 kcal/mol, energy change -55.6 ± 0.3 kcal/mol  (addition)
- COCCC=C=O: barrier 24.5 ± 0.3 kcal/mol, energy change -52.1 ± 0.3 kcal/mol  (addition)
- C#COC(C)OC: barrier 25.1 ± 0.3 kcal/mol, energy change -22.0 ± 0.3 kcal/mol  (addition)
From C=C[C@@H]1C/C(=C\C)[C@H]1C
- C/C=C1\CC=CCC1C: barrier 42.4 ± 2.0 kcal/mol, energy change -24.0 ± 0.4 kcal/mol  ([3,3] sigmatropic shift)
From C#CC=C.C=CC(=C)C
- C#CC1CC=C(C)CC1: barrier 21.6 ± 0.4 kcal/mol, energy change -43.0 ± 0.4 kcal/mol  ([4+2] cycloaddition)
- C=CC1=CCC(C)=CC1: barrier 25.2 ± 0.4 kcal/mol, energy change -61.7 ± 0.4 kcal/mol  ([4+2] cycloaddition)
- C=C(C)C1CC=C=CC1: barrier 27.8 ± 0.4 kcal/mol, energy change -12.7 ± 0.4 kcal/mol  ([4+2] cycloaddition)
- C=CC1(C)CC=C=CC1: barrier 28.4 ± 0.4 kcal/mol, energy change -10.8 ± 0.4 kcal/mol  ([4+2] cycloaddition)
- C=C/C=C/CC(=C)C=C: barrier 34.3 ± 0.4 kcal/mol, energy change -37.4 ± 0.4 kcal/mol  (addition)